Calculated reaction energies (gas phase, electronic energies; relative to separate molecules; products apart, ions in contact; closed-shell steps only)

Reactant: C=C[C@H](O)[C@@](N)(Cl)C#CCC
Product: C=CC(O)C(=[NH2+])C#CCC.[Cl-]
Reaction energy: 3.3 ± 0.8 kcal/mol

Reactant: C=C[C@H](O)[C@@](N)(Cl)C#CCC
Product: CCC(=C=C(N)Cl)C/C=C/O
Reaction energy: 0.6 ± 0.8 kcal/mol

Reactant: C=C[C@H](O)[C@@](N)(Cl)C#CCC
Product: C=CC=O.CCC=C=C(N)Cl
Reaction energy: 17.1 ± 0.8 kcal/mol

Reactant: C=C[C@H](O)[C@@](N)(Cl)C#CCC
Product: C/C=C/O.CCC#CC(=N)Cl
Reaction energy: 16.6 ± 0.8 kcal/mol

Reactant: C=C[C@H](O)[C@@](N)(Cl)C#CCC
Product: C=C=CO.CCC=C=C(N)Cl
Reaction energy: 41.9 ± 0.8 kcal/mol

Reactant: C=C[C@H](O)[C@@](N)(Cl)C#CCC
Product: C=C[C@@H]1OC(CC)=C[C@]1(N)Cl
Reaction energy: -28.8 ± 0.8 kcal/mol

Reactant: C=C[C@H](O)[C@@](N)(Cl)C#CCC
Product: C=C[C@@H]1O/C(=C/CC)[C@]1(N)Cl
Reaction energy: -5.8 ± 0.8 kcal/mol

Reactant: CC1CNC(=C=O)SC1(C)C
Product: C=C(C)C(C)CNC(=S)C=O
Reaction energy: -10.9 ± 0.8 kcal/mol

Reactant: CC1CNC(=C=O)SC1(C)C
Product: CC(C)=C(C)CNC(=S)C=O
Reaction energy: -10.6 ± 0.8 kcal/mol

Reactant: CC1CNC(=C=O)SC1(C)C
Product: C=NC(=C=O)SC(C)(C)CC
Reaction energy: 7.7 ± 0.8 kcal/mol

Reactant: CC(=O)C(C)=O.OCCCCS
Product: CC(=O)C(C)(O)SCCCCO
Reaction energy: -12.0 ± 0.8 kcal/mol

Reactant: CP1O[SiH2]OC(CS)=C1N
Product: C=C1O[SiH2]OP(C)C1=N.S
Reaction energy: 19.7 ± 0.7 kcal/mol

Reactant: CP1O[SiH2]OC(CS)=C1N
Product: CP1O[SiH2]OC(CS)C1=N
Reaction energy: 0.2 ± 0.7 kcal/mol

Reactant: CP1O[SiH2]OC(CS)=C1N
Product: CP1O[SiH2]O[C@]2(CS2)[C@@H]1N
Reaction energy: 2.1 ± 0.7 kcal/mol

Reactant: CP1O[SiH2]OC(CS)=C1N
Product: CP1O[SiH2]O/C(=C/S)C1=N.[H][H]
Reaction energy: 31.4 ± 0.7 kcal/mol

Reactant: FC1=CC=N[Si]2(CN2)CP1F
Product: FP1C[Si]2=NC=CC1(F)CN2
Reaction energy: 2.8 ± 0.8 kcal/mol

Reactant: FC1=CC=N[Si]2(CN2)CP1F
Product: FP(F)C1=CC=N[Si]2(CN2)C1
Reaction energy: -32.7 ± 0.8 kcal/mol

Reactant: FC1=CC=N[Si]2(CN2)CP1F
Product: FC1=C=CN[Si]2(CN2)CP1F
Reaction energy: 15.6 ± 0.8 kcal/mol

Reactant: CN1SCOC1(O)C(=O)Cl
Product: CN1SCOC1=O.Cl.[C-]#[O+]
Reaction energy: -4.5 ± 0.7 kcal/mol

Reactant: CN1SCOC1(O)C(=O)Cl
Product: CNSCOC(=O)C(=O)Cl
Reaction energy: -4.9 ± 0.7 kcal/mol

Reactant: CN1SCOC1(O)C(=O)Cl
Product: CN(SCO)C(=O)C(=O)Cl
Reaction energy: -10.3 ± 0.7 kcal/mol

Reactant: CN1SCOC1(O)C(=O)Cl
Product: CN1SCO[C@]12O[C@]2(O)Cl
Reaction energy: 25.0 ± 0.7 kcal/mol

Reactant: CN1SCOC1(O)C(=O)Cl
Product: CN(SC=O)/C(O)=C(\O)Cl
Reaction energy: 13.6 ± 0.7 kcal/mol

Reactant: CC(=S)C1CN1.Cc1cncp1Cl
Product: C=C1[C@H](S[C@@H](C)[C@H]2CN2)N=CP1Cl
Reaction energy: -11.2 ± 0.9 kcal/mol

Reactant: C=C/C=C\C=O.[CH2-][S+](C)C
Product: C=CC(/C=C/[O-])C[S+](C)C
Reaction energy: -9.0 ± 0.7 kcal/mol

Reactant: CC1(C)[C@H]2CC[C@]1(C)C2
Product: C=C1CCC(C)C1(C)C
Reaction energy: -10.6 ± 0.4 kcal/mol

Reactant: CC1(C)[C@H]2CC[C@]1(C)C2
Product: C.C=C1[C@H]2CC[C@]1(C)C2
Reaction energy: 22.4 ± 0.4 kcal/mol

Reactant: CC1=C[C@](C)([SiH3])C[C@@H]1O
Product: CC1=C[C@@]2(C)C[C@@H]1O[SiH2]2.[H][H]
Reaction energy: -1.6 ± 0.6 kcal/mol

Reactant: CC1=C[C@](C)([SiH3])C[C@@H]1O
Product: C[C@@H]1[C@@H](O)C[C@@]2(C)[SiH2][C@@H]12
Reaction energy: 13.3 ± 0.6 kcal/mol

Reactant: CC1=C[C@](C)([SiH3])C[C@@H]1O
Product: CC1=CC(C)([SiH3])C=C1.O
Reaction energy: 5.9 ± 0.6 kcal/mol

Reactant: CC1=C[C@](C)([SiH3])C[C@@H]1O
Product: C.CC1=C(O)CC([SiH3])=C1
Reaction energy: 11.1 ± 0.6 kcal/mol

Reactant: CC1=C[C@](C)([SiH3])C[C@@H]1O
Product: C/C(C=O)=C/C(C)(C)[SiH3]
Reaction energy: 10.1 ± 0.6 kcal/mol

Reactant: CC1=C[C@](C)([SiH3])C[C@@H]1O
Product: C/C=C/C(C)([SiH3])CC=O
Reaction energy: 11.5 ± 0.6 kcal/mol

Reactant: CC(O)N(C)C#CF
Product: CC=O.CN=C=CF
Reaction energy: -8.6 ± 0.6 kcal/mol

Reactant: CC(O)N(C)C#CF
Product: CC=O.CNC#CF
Reaction energy: 15.4 ± 0.6 kcal/mol

Reactant: CC(O)N(C)C#CF
Product: CN1[C][C@H](F)C[C@H]1O
Reaction energy: -24.3 ± 0.6 kcal/mol

Reactant: CSC(C)(N)/C=C/O
Product: C/C(N)=C/CO.C=S
Reaction energy: 24.1 ± 0.6 kcal/mol

Reactant: CSC(C)(N)/C=C/O
Product: CSC(C)(N)CC=O
Reaction energy: -8.8 ± 0.6 kcal/mol

Reactant: CSC(C)(N)/C=C/O
Product: CS/C(C)=C\C=O.N
Reaction energy: 4.3 ± 0.6 kcal/mol

Reactant: CSC(C)(N)/C=C/O
Product: C#CC(C)(N)SC.O
Reaction energy: 28.8 ± 0.6 kcal/mol